Calculated reactions, lowest barriers found (gas phase, no zero-point energy; ±2 kJ/mol)

{"reactant": "C=C1C(=O)C2C(=N)N12", "reactions_kj_mol": [{"product": "C=C1C([O-])=C[N+]1=C=N", "barrier": 155, "reaction_energy": 72, "type": "ring opening"}, {"product": "O=C=C1CNC2=CN12", "barrier": 280, "reaction_energy": 195, "type": "[3,3] sigmatropic shift"}]}